Calculated reactions (electronic energies, gas phase; relative to separate molecules; machine-learned potential, ±0.9 kcal/mol)

reactant: C[C:1]1(Cl)C(N)=[CH:2]1.S=C1CN=C[C:3](=[O:4])O1
product: C/[C:1](Cl)=C(/N)[C@H:2]1[C@@:3]2(C=NCC(=S)O2)[O:4]1
bonds: broken C1-C2; formed C2-C3, C2-O4
barrier: 28 kcal/mol
reaction energy: -23 kcal/mol

reactant: C[C:1]1(Cl)C(N)=[CH:2]1.O=C1C=NC[C:4](=[S:3])O1
product: C/[C:1](Cl)=C(/N)[C@H:2]1[S:3][C@:4]12CN=CC(=O)O2
bonds: broken C1-C2; formed C2-S3, C2-C4
barrier: 34 kcal/mol
reaction energy: -48 kcal/mol


reactant: CC[CH2:3]C(C)=[O:4].CP1=[N:1][C:2]=1F
product: CC/[CH:3]=C(/C)[O:4][C:2]1(F)P(C)[NH:1]1
bonds: broken C3-H5; formed N1-H5, C2-O4
barrier: 33 kcal/mol
reaction energy: -11 kcal/mol

reactant: CCCC([CH3:3])=[O:4].CP1=[N:1][C:2]=1F
product: CCCC(=[CH2:3])[O:4][C:2]1(F)P(C)[NH:1]1
bonds: broken C3-H5; formed N1-H5, C2-O4
barrier: 34 kcal/mol
reaction energy: -11 kcal/mol